Lowest calculated barriers found (gas phase, no zero-point energy; products apart; closed-shell steps only; machine-learned potential)

# CC1(C)C=CC=CS1

| product | barrier (kJ/mol) | reaction energy (kJ/mol) |
|---|---|---|
| CC(C)=C/C=C\C=S | 126 ± 2 | 64 ± 2 |
| C[C@]12C[C@H]1C=CCS2 | 281 ± 2 | 59 ± 2 |
| C=C(C)/C=C\CC=S | 283 ± 2 | 109 ± 2 |
| C[C-]1C=CC(C)C=[S+]1 | 333 ± 2 | 118 ± 2 |

# CC1COCN(C)O1

| product | barrier (kJ/mol) | reaction energy (kJ/mol) |
|---|---|---|
| C=NCOCC(C)O | 265 ± 2 | -88 ± 2 |
| C/C=C/OCN(C)O | 337 ± 3 | 52 ± 2 |
| C=C(C)ON(C)CO | 367 ± 2 | 23 ± 2 |

# CCS/C=C(\C)SC

| product | barrier (kJ/mol) | reaction energy (kJ/mol) |
|---|---|---|
| C=C.CSC(C)C=S | 214 ± 2 | 108 ± 2 |

# CC[C@](C)(CSC)[C@](C)(O)S

| product | barrier (kJ/mol) | reaction energy (kJ/mol) |
|---|---|---|
| CCC(C)(CSC)C(C)=S.O | 182 ± 3 | 39 ± 3 |
| CCC(C)(CSC)C(C)=O.S | 187 ± 3 | 20 ± 3 |
| CC(O)=S.CCC(C)CSC | 290 ± 3 | 20 ± 3 |

# C=C(C#C/C=C\O)OC

| product | barrier (kJ/mol) | reaction energy (kJ/mol) |
|---|---|---|
| COC(C)=C=C=CC=O | 151 ± 2 | -5 ± 2 |
| C=C(C=C=CC=O)OC | 165 ± 2 | -26 ± 2 |
| C=C=C=C/C=C\O.C=O | 233 ± 2 | 94 ± 2 |

# N[C@]12C[C@H](CC1=C=O)N2

| product | barrier (kJ/mol) | reaction energy (kJ/mol) |
|---|---|---|
| C=CCC(=C=O)C(=N)N | 191 ± 3 | -64 ± 3 |
| N[C@]12C[C@H](C=C1[C-]=O)[NH2+]2 | 311 ± 3 | 270 ± 3 |
| CC1CC(=C=O)C(=N)N1 | 340 ± 3 | -123 ± 3 |
| O=C1N[C@]23C[C@H](C[C@@H]12)N3 | 351 ± 3 | 40 ± 3 |

# CC=C=C([SiH3])CCP

| product | barrier (kJ/mol) | reaction energy (kJ/mol) |
|---|---|---|
| C=CP.CCC#C[SiH3] | 221 ± 2 | 80 ± 2 |
| CCC1=C(CCP)[SiH2]1 | 238 ± 3 | 3 ± 2 |
| CCPCCC#C[SiH3] | 360 ± 2 | -30 ± 2 |

# C/N=N/[C@](Cl)([C@@H](C)Cl)N(C)O

| product | barrier (kJ/mol) | reaction energy (kJ/mol) |
|---|---|---|
| C/N=N/C(=C(/C)Cl)N(C)O.Cl | 171 ± 3 | 73 ± 3 |
| C=NO.CN/N=C(\Cl)C(C)Cl | 193 ± 3 | 17 ± 3 |
| C=CCl.CN/N=C(\Cl)N(C)O | 246 ± 3 | 99 ± 3 |
| C=N[C@](Cl)(/N=N/C)[C@@H](C)Cl.O | 275 ± 3 | -86 ± 3 |
| C=NN[C@](Cl)([C@@H](C)Cl)N(C)O | 299 ± 3 | 6 ± 3 |

# NO[C@H]1OC[C@@]1(Cl)Br

| product | barrier (kJ/mol) | reaction energy (kJ/mol) |
|---|---|---|
| NO[C@H](Cl)[C@@]1(Br)CO1 | 225 ± 2 | 14 ± 2 |
| C=O.NO/C=C(/Cl)Br | 226 ± 3 | 77 ± 2 |
| C=C(Cl)Br.NOC=O | 226 ± 3 | -30 ± 2 |
| Cl.NOC1OC=C1Br | 304 ± 2 | 92 ± 2 |
| [O-][NH2+][C@H]1OC[C@@]1(Cl)Br | 411 ± 2 | 90 ± 2 |

# CC(O)(C#N)CC=O

| product | barrier (kJ/mol) | reaction energy (kJ/mol) |
|---|---|---|
| C=CO.CC(=O)C#N | 167 ± 2 | 107 ± 2 |
| C[C@]1(C#N)C[C@@H](O)O1 | 232 ± 2 | 49 ± 2 |
| C=C(O)C#N.C=CO | 266 ± 2 | 141 ± 2 |
| CC(O)(C#N)/C=C/O | 297 ± 2 | 41 ± 2 |
| C=C(C#N)CC=O.O | 318 ± 2 | 65 ± 2 |
| C=C=O.CC(O)=C=N | 366 ± 2 | 225 ± 2 |
| C.N#CC(=O)CC=O | 406 ± 2 | 80 ± 2 |

# CP(OC=S)SC=N

| product | barrier (kJ/mol) | reaction energy (kJ/mol) |
|---|---|---|
| C#N.C[PH](=S)OC=S | 127 ± 2 | 16 ± 2 |
| C=PSC=N.O=CS | 198 ± 3 | 143 ± 2 |
| CPSC=N.O=C=S | 229 ± 2 | -9 ± 2 |
| CP1OC(C=N)SS1 | 279 ± 9 | -35 ± 2 |

# C=CCCCC#CC#N

| product | barrier (kJ/mol) | reaction energy (kJ/mol) |
|---|---|---|
| C=CC.C=CC#CC#N | 223 ± 3 | 98 ± 3 |
| N#C[C@]12C=CCC[C@H]1C2 | 309 ± 3 | -108 ± 3 |
| N#C/C=C1\CC=CCC1 | 314 ± 9 | -155 ± 3 |
| C=CCC1CC1=C=C=N | 427 ± 3 | 180 ± 3 |